Isomers by computed energy, eV (gas phase, electronic energies; best shapes found; ±0.02 eV)

CC1(F)NCCO1 < C=NC(C)(F)OC < COC/N=C(\C)F < C=NC(CF)OC
0.00, 0.82, 0.96, 1.46